Calculated relative energies of isomers, kJ/mol (gas phase, no zero-point energy; best shapes found; from a machine-learned potential)

CCOC1CCC=C1C  0
C=C/C(C)=C(\C)OCC  54 ± 2
C/C=C(/C)[C@@]1(C)O[C@H]1C  56 ± 2
CCOC1(C)CC=C1C  85 ± 2

CCNCc1ncoc1N  0
CCN1C/C(=N/CO)C1=N  104 ± 3
CCN1CC2=NCOC21N  165 ± 3

C[C@@H]1NCCC(=O)[C@H]1C  0
CC1=C(O)CCNC1C  44 ± 3
CCNC(C)C(C)=C=O  110 ± 3

NC(=O)CC(Br)OCCl  0
CC(=N)OC(Br)OCCl  91 ± 3
C=C(N)OC(Br)OCCl  135 ± 3

O[C@@H]1C=N[C@](F)(Br)C1  0
O[C@@H]1C=N[C@@](F)(Br)C1  1 ± 2
ON1C=CCC1(F)Br  151 ± 2
F[C@@]1(Br)CC[C@@H]2ON21  168 ± 2
[O-][NH+]1C=CCC1(F)Br  266 ± 2

CCC(=N)C=C(C)C  0
CC(C)C1=C(N)CC1  45 ± 2
CCC(N)=C=C(C)C  72 ± 2
C/C=C(\[NH3+])[C-]=C(C)C  324 ± 2

CC1CCC/C1=N\C=O  0
C=C1N=COCCC1C  75 ± 3
CC12CCOCN=C1C2  204 ± 3
C=C=NCOC/C=C/C  218 ± 3
C[C@@H]1CCO[C@@H]2CC1=N2  223 ± 3

C#C[C@@H]1NPC[C@]1(C)N  0
C=C1[C@@H]2N1PC[C@]2(C)N  22 ± 3
C=C=CNPCC(C)=N  39 ± 3
C=C=CC(C)(N)CP=N  56 ± 3

C/C=C(\C#N)C=N  0
C=CC(C#N)C=N  37 ± 2
CC1NC=C1C#N  72 ± 2
C=CNC=C=C=N  175 ± 2

CC(C)(F)CC#N  0
[C-]#[N+]CC(C)(C)F  97 ± 2
CC(C)=C=NCF  150 ± 2
CC(C)(F)C1=NC1  183 ± 2
CC1(C)N=C1CF  197 ± 2